Calculated relative energies of isomers, kcal/mol (gas phase, electronic energies; best shapes found; ±0.5 kcal/mol)

| isomer | energy |
|---|---|
| C/C=C(\C)C(C)N | 0 |
| CC[C@@]1(C)N[C@@H]1C | 9 |
| CC[C@@]1(C)N[C@H]1C | 9 |

| isomer | energy |
|---|---|
| C[C@@H]1CCS[C@H](C)N1 | 0 |
| CC[C@@H]1CS[C@@H](C)N1 | 0 |
| C/C=C/CSC(C)N | 15 |